Computed reactions and their energies (gas phase, electronic energies; reactants and products apart; closed-shell steps only; ±3 kJ/mol)

CCC#CO.O=CCN(Cl)Br

| product | reaction energy (kJ/mol) | kind |
|---|---|---|
| CCC(=C=O)C(O)CN(Cl)Br | -198 | addition |
| CC=C=C(O)C(O)CN(Cl)Br | -113 | addition |
| CCC(Cl)=C=O.O=CCNBr | -214 |  |
| CCC#COC(O)CN(Cl)Br | -55 | addition |
| CC=C=C(O)OCCN(Cl)Br | -81 | addition |

CCN[C@H](C)[C@@H](C)S

| product | reaction energy (kJ/mol) | kind |
|---|---|---|
| CC[NH2+]C(C)[C-](C)S | 235 | [1,3] hydrogen shift |
| C=CC(C)NCC.S | 94 | loss of hydrogen sulfide |
| C=CC(C)S.CCN | 87 |  |
| C.CC/N=C/C(C)S | 59 | loss of methane |
| C.C=N[C@H](C)[C@@H](C)S | 66 | loss of methane |